Calculated relative energies of isomers, kJ/mol (gas phase, no zero-point energy; best shapes found; ±2 kJ/mol)

O[SiH2]CC=C=C=S < C[SiH2]C(=C=S)C=O < OC1C[SiH2]C1=C=S < [OH+]=CC[SiH2]C#C[S-]
0, 6, 90, 171